Lowest calculated barriers found (gas phase, electronic energies; reactants and products apart)

Start: C#C[C@](C)(OC)[C@H](O)OC

| product | barrier (kcal/mol) | reaction energy (kcal/mol) |
|---|---|---|
| C=C=C(C)C(O)OC.C=O | 45.3 ± 0.4 | 8.4 ± 0.4 |
| C#CC(C)(C=O)OC.CO | 48.8 ± 0.4 | 16.9 ± 0.4 |
| C#CC(=C)C(O)OC.CO | 74.2 ± 0.4 | 16.9 ± 0.4 |
| C=C1O[C@H](OC)[C@@]1(C)OC | 77.3 ± 0.5 | -9.3 ± 0.4 |

Start: COC1CC(O)=C1O

| product | barrier (kcal/mol) | reaction energy (kcal/mol) |
|---|---|---|
| C=C(O)/C(O)=C/OC | 29.1 ± 0.3 | -9.8 ± 0.3 |
| C=O.OC1=CCC1O | 53.5 ± 0.3 | 14.4 ± 0.3 |
| CO.O=C1CC=C1O | 70.8 ± 0.3 | 3.1 ± 0.3 |
| COC(C)C(O)=C=O | 78.3 ± 0.4 | -2.1 ± 0.3 |
| COCCC(O)=C=O | 81.8 ± 0.3 | 0.9 ± 0.3 |

Start: CO[C@H](C)[C@H](C)N=S

| product | barrier (kcal/mol) | reaction energy (kcal/mol) |
|---|---|---|
| C/C=N/S.C=COC | 36.8 ± 2.1 | 6.0 ± 2.1 |
| COC(C)/C(C)=N/S | 56.3 ± 2.1 | -21.4 ± 2.1 |
| C/C=N/SC.CC=O | 68.4 ± 2.1 | -14.2 ± 2.1 |
| C.CC(=O)C(C)N=S | 88.8 ± 2.1 | -3.7 ± 2.1 |

Start: C=CC(N)CF.C=CCC(=N)O

| product | barrier (kcal/mol) | reaction energy (kcal/mol) |
|---|---|---|
| N=C(O)/C=C/CCCC(N)CF | 37.0 ± 0.8 | -24.4 ± 0.8 |